Computed barriers and reaction energies (gas phase, no zero-point energy; reactants and products apart; closed-shell steps only)

reactant: CCCC[N:1]1C[CH:2]1[OH:3]
product: CCCC[NH:1]C[CH:2]=[O:3]
bonds: broken N1-C2, O3-H4; formed N1-H4
barrier: 173 ± 2 kJ/mol
reaction energy: -68 ± 2 kJ/mol

reactant: CCCCN1[CH2:1][CH:2]1O
product: CCCC/[N+]([CH2-:1])=[CH:2]/O
bonds: broken C1-C2
barrier: 207 ± 2 kJ/mol
reaction energy: +89 ± 2 kJ/mol

reactant: CCC[CH2:1][N:2]1C[CH:3]1O
product: CCC/[CH:1]=[N:2]/C[CH2:3]O
bonds: broken C1-H4, N2-C3; formed C3-H4
barrier: 240 ± 2 kJ/mol
reaction energy: -65 ± 2 kJ/mol

reactant: CCC[CH2:1][N:2]1C[CH:3]1O
product: CCC/[CH:1]=[N:2]\C[CH2:3]O
bonds: broken C1-H4, N2-C3; formed C3-H4
barrier: 250 ± 2 kJ/mol
reaction energy: -54 ± 2 kJ/mol

reactant: CCCCN1[CH2:1][CH:2]1[OH:3]
product: CCCCN1[CH:1]=[CH:2]1.[OH2:3]
bonds: broken C1-H4, C2-O3; formed O3-H4
barrier: 367 ± 2 kJ/mol
reaction energy: +236 ± 2 kJ/mol

---

reactant: C1NC1[CH:2]=[S:1].FC1C[NH:3]C=[N:4]1
product: F[C@H]1C[N:3]=C[N:4]1[C@@H:2]([C@H]1CN1)[SH:1]
bonds: broken N3-H5; formed S1-H5, C2-N4
barrier: 120 ± 3 kJ/mol
reaction energy: -78 ± 3 kJ/mol

reactant: C1NC1[CH:2]=[S:1].F[CH:3]1CN[CH:4]=N1
product: F[C:3]1=N[C@@H:4]([C@@H:2]([C@H]2CN2)[SH:1])NC1
bonds: broken C3-H5; formed S1-H5, C2-C4
barrier: 165 ± 3 kJ/mol
reaction energy: -74 ± 3 kJ/mol

---

reactant: O=C1C[C:4](=C[CH:3](Cl)[O:2][CH3:1])C1
product: O=C1C[CH:4](/C=[CH:3]/Cl)C1.[CH2:1]=[O:2]
bonds: broken C1-H5, O2-C3; formed C4-H5
barrier: 229 ± 3 kJ/mol
reaction energy: +55 ± 3 kJ/mol

reactant: COC(Cl)[CH:1]=C1[CH2:2][C:3](=O)[CH2:4]1
product: CO[C@@H](Cl)[C@@H:1]1/C(=[CH:4]/[CH:3]=O)[CH2:2]1
bonds: broken C2-C3, C4-H5; formed C1-C2, C3-H5
barrier: 322 ± 3 kJ/mol
reaction energy: +56 ± 3 kJ/mol

reactant: COC(Cl)C=C1CC(=[O:1])[CH2:2]1
product: COC(Cl)/C=C1/CC([OH:1])=[CH:2]1
bonds: broken C2-H3; formed O1-H3
barrier: 331 ± 3 kJ/mol
reaction energy: +41 ± 3 kJ/mol

---

reactant: CCC(C(=S)[S:2]CN)[OH:1]
product: CCC1C([S-])=[SH:2](CN)=[O+:1]1
bonds: broken O1-H3; formed O1-S2, S2-H3
barrier: 283 ± 3 kJ/mol
reaction energy: +269 ± 3 kJ/mol

reactant: CC[CH:1](O)[C:2](=S)[S:3]CN
product: CC[C:1](O)=[C:2]=S.NC[SH:3]
bonds: broken C1-H4, C2-S3; formed S3-H4
barrier: 349 ± 9 kJ/mol
reaction energy: +175 ± 3 kJ/mol